[1,5] shift of a group: 6 computed examples (gas phase, electronic energies; closed-shell steps only; machine-learned potential, ±0.7 kcal/mol)

barrier, reaction energy in kcal/mol
O=COCc1osc(=S)c1S → O=COCC(=O)C(S)=C1SS1: 16, 9
CC1=C=C(O)N=CPC1 → CC1N=C(O)C#CCP1: 62, -1
C/N=C(C)/N=C(/Cl)CSC → C=C(Cl)/N=C(/C)N(C)SC: 48, 14
C=C1CNC(CN)=C1Cl → N=C(CN)C(Cl)=C1CC1: 68, 29
FCSC(F)=C=C=S → FCSC#CC(F)=S: 65, 2
CC(=O)/N=C1/CNC=C=N1 → CC1=CNCC(N=C=O)=N1: 79, -56